Calculated reactions (electronic energies, gas phase; products apart; machine-learned potential)

reactant: C[C@H]1C[C@H]1C/[C:1](=N/[OH:3])[F:2]
product: C[C@H]1C[C@H]1C[C:1]#[N+][O-:3].[FH:2]
bonds: broken C1-F2, O3-H4; formed F2-H4
barrier: 45.2 ± 0.6 kcal/mol
reaction energy: 22.6 ± 0.6 kcal/mol

reactant: C[C@H:1]1[CH2:2][C@H:3]1C/C(F)=N/O
product: C[C:1](=[CH2:2])[CH2:3]C/C(F)=N/O
bonds: broken C1-H4, C2-C3; formed C3-H4
barrier: 74.3 ± 2.1 kcal/mol
reaction energy: -8.1 ± 0.6 kcal/mol

reactant: C[C@H:1]1[CH2:2][C@H:3]1C/C(F)=N/O
product: C[CH2:1][C:3](C/C(F)=N/O)=[CH2:2]
bonds: broken C1-C2, C3-H4; formed C1-H4
barrier: 75.7 ± 2.1 kcal/mol
reaction energy: -7.5 ± 0.6 kcal/mol